Easiest reactions found, calculated (gas phase, no zero-point energy; products apart; closed-shell steps only)

CCC(CO)CO

| product | barrier (kcal/mol) | reaction energy (kcal/mol) |
|---|---|---|
| C=CCC.C=O.O | 67.0 ± 0.3 | 32.2 ± 0.3 |
| C=C(CC)CO.O | 73.3 ± 0.3 | 11.4 ± 0.3 |
| CCC1COC1.O | 81.7 ± 0.3 | 23.0 ± 0.3 |
| CCC(C=O)CO.[H][H] | 94.4 ± 0.3 | 24.9 ± 0.3 |
| C=O.CCCCO | 94.8 ± 0.3 | 20.7 ± 0.3 |
| CCC(O)CCO | 106.4 ± 0.3 | -2.1 ± 0.3 |
| C=CCO.CCO | 109.0 ± 0.4 | 26.0 ± 0.3 |

* * *

C[Si](C)(C)C(CO)CCN

| product | barrier (kcal/mol) | reaction energy (kcal/mol) |
|---|---|---|
| C=CCCN.C[Si](C)(C)O | 51.0 ± 0.7 | -15.4 ± 0.7 |
| C.C[Si]1(C)NCCC1CO | 58.4 ± 0.7 | -8.2 ± 0.7 |
| C[Si](C)(C)NCCCCO | 58.7 ± 0.7 | -18.9 ± 0.7 |
| C=C(CCN)[Si](C)(C)C.O | 66.6 ± 0.7 | 8.4 ± 0.7 |
| C=O.C[Si](C)(C)CCCN | 85.8 ± 0.7 | 17.4 ± 0.7 |
| C.C[Si](C)=C(CO)CCN | 93.2 ± 0.7 | 44.7 ± 0.7 |

* * *

CC(CO)CO

| product | barrier (kcal/mol) | reaction energy (kcal/mol) |
|---|---|---|
| CC(C=O)CO.[H][H] | 72.0 ± 0.3 | 23.9 ± 0.2 |
| C=C(C)CO.O | 73.3 ± 0.2 | 11.7 ± 0.2 |
| CC1COC1.O | 81.8 ± 0.2 | 23.9 ± 0.2 |
| CCC1CO1.O | 89.2 ± 0.2 | 23.1 ± 0.2 |
| C=CCO.CO | 89.3 ± 0.2 | 29.5 ± 0.2 |
| C=O.CCCO | 95.2 ± 0.3 | 21.3 ± 0.2 |
| C.O=CCCO | 102.0 ± 0.3 | 8.8 ± 0.2 |
| CCC(O)CO | 105.6 ± 0.3 | -1.5 ± 0.2 |
| C[C@H]1C[C@@H]1O.O | 106.0 ± 2.0 | 19.6 ± 0.2 |
| CC(O)CCO | 106.7 ± 0.3 | -2.4 ± 0.2 |

* * *

C#CCC(CO)CSC

| product | barrier (kcal/mol) | reaction energy (kcal/mol) |
|---|---|---|
| C=C=C.CSC/C=C\O | 62.5 ± 0.6 | 18.4 ± 0.6 |
| C#CCC(=C)CO.CS | 74.4 ± 0.7 | 23.3 ± 0.6 |
| CSCC1CC=COC1 | 80.3 ± 0.6 | -27.5 ± 0.6 |
| C#CCCCSC.C=O | 95.8 ± 0.6 | 20.0 ± 0.6 |

* * *

CC(=O)NCC(S)CO

| product | barrier (kcal/mol) | reaction energy (kcal/mol) |
|---|---|---|
| CC(=O)SC(CN)CO | 38.4 ± 0.6 | 9.4 ± 0.6 |
| C/C(O)=N\CC(S)CO | 49.0 ± 0.6 | 13.0 ± 0.6 |
| C=C(O)NCC(S)CO | 68.1 ± 0.6 | 25.8 ± 0.6 |
| CC(=O)N/C=C/CO.S | 76.0 ± 0.6 | 19.8 ± 0.6 |
| CC(=O)NC/C=C/O.S | 78.1 ± 0.7 | 19.5 ± 0.6 |
| CNC(C)=O.OCC=S | 78.3 ± 0.6 | 24.6 ± 0.6 |
| CC(=O)NCC=S.CO | 83.2 ± 0.6 | 26.6 ± 0.6 |
| C.O=C=NCC(S)CO | 84.7 ± 0.6 | 17.5 ± 0.6 |

* * *

C=C(C)CC(CO)[Si](C)(C)C

| product | barrier (kcal/mol) | reaction energy (kcal/mol) |
|---|---|---|
| C=C(C)CC[Si](C)(C)C.C=O | 88.5 ± 0.8 | 17.6 ± 0.8 |
| C.C#CCC(CO)[Si](C)(C)C | 120.0 ± 0.8 | 32.6 ± 0.8 |